Easiest reactions found, calculated (gas phase, electronic energies; products apart; from a machine-learned potential)

product, barrier, reaction energy (kcal/mol)

Start: OCNC#CN(S)CCl
OCNC=C=[N+]([S-])CCl	34 ± 1	3 ± 1  ([1,4] hydrogen shift)
C=O.N=C=CN(S)CCl	36 ± 1	5 ± 1  (loss of formaldehyde)
OCNC(S)=C=NCCl	47 ± 2	-21 ± 1  ([1,3] shift of a group)
C=O.NC#CN(S)CCl	52 ± 1	18 ± 1  (loss of formaldehyde)
C=NC#CN(S)CCl.O	59 ± 1	14 ± 1  (loss of water)
Start: CN1CC[C@](C)(O)O[C@H]1F
CC(=O)CCN(C)C(O)F	46 ± 1	6 ± 1
C=C(O)CCN(C)C(O)F	70 ± 1	18 ± 1
C/C(O)=C/CN(C)C(O)F	72 ± 1	16 ± 1
C.CN1CCC(=O)OC1F	87 ± 1	3 ± 1  (loss of methane)
CCN(C)C(F)OC(C)=O	90 ± 1	-2 ± 1